[1,5] hydrogen shift, calculated (gas phase, no zero-point energy; closed-shell steps only; from a machine-learned potential, ±0.7 kcal/mol)

barrier, reaction energy in kcal/mol
- CC/C(C)=C/C(=N)CO → C=C(/C=C(\N)CO)CC: 45.3, 5.4
- C=C=C1CCN=NC1=C → C=C=C1CC=NN=C1C: 62.7, -11.6
- CC1=CCC(CN(N)O)=C1C → CC1=C(C)C(CN(N)O)C=C1: 35.6, 6.6
- C=C/C(=C\O)C(CO)OC → C/C=C(\C=O)C(CO)OC: 26.8, -5.7